[R]CC[N+](C)(C)[O-] (loss of hydroxide): computed barriers for 15 substituents R (gas phase, electronic energies; products in contact; lowest routes found; machine-learned potential, ±0.6 kcal/mol)

R = nitro: C[N+](C)([O-])CC[N+](=O)[O-] → C=[N+](C)CC[N+](=O)[O-].[OH-]

barrier, reaction energy (kcal/mol)
methyl: 42.0, +17.1
H: 42.1, +18.1
tert-butyl: 42.2, +17.8
isopropyl: 42.2, +18.1
aminomethyl: 42.3, +18.4
isopropenyl: 42.5, +18.0
chloro: 43.4, +18.7
trifluoromethyl: 44.0, +19.4
carboxy: 44.1, +19.9
methoxy: 44.4, +20.4
formyl: 44.4, +20.6
difluoromethyl: 44.8, +20.5
nitro: 45.2, +20.8
fluoro: 45.2, +12.7
acetyl: 45.4, +21.3